Isomers by computed energy, kcal/mol (gas phase, electronic energies; best shapes found; from a machine-learned potential)

isomer,energy
C[C@@H]1CSC[C@@]1(C)O,0.0
CCCSCC(C)=O,7.1 ± 0.6
CSCC(C)C(C)=O,7.6 ± 0.6
CSC/C(C)=C(\C)O,16.9 ± 0.6

isomer,energy
CC1C=C(F)NC1,0.0
C[C@@H]1C[C@@H]1C(=N)F,3.0 ± 0.5
C[C@@H]1CN2[C@H]1[C@@H]2F,33.4 ± 0.5
CC1[CH-][NH+]=C(F)C1,35.0 ± 0.5

isomer,energy
C=NC[NH+](C=O)[BH-](C)C(N)(N)Cl,0.0
CB(NCN1CCO1)C(N)(N)Cl,22.7 ± 0.9
C[BH-]([NH+]1CN2CC1O2)C(N)(N)Cl,47.4 ± 0.9

isomer,energy
N#C/N=C(/N)C(N)=S,0.0
N/N=C1/N=C(N)C1=S,55.0 ± 0.6
NN=C=NC(N)=C=S,77.8 ± 0.6
N=C(C#[S+])[N-]/C=N/N,97.7 ± 2.1

isomer,energy
C=N[C@H](N)[C@@H]1C=CC1=C,0.0
C1=C2CC/N=C\NC1C2,0.8 ± 0.6
C=N[C@@H]1N[C@@H]2CC(=C)[C@H]12,6.6 ± 0.6
C#CC[C@@H]1C[C@H](N=C)N1,11.0 ± 0.6
C1=C2CC/N=C/NC1C2,15.8 ± 0.6

isomer,energy
C/C=C(/C(=S)NC)C(C)C,0.0
CC[C@@]1(C(=S)NC)C[C@@H]1C,5.5 ± 0.7
CCC1(C(C)C)S/C1=N\C,12.5 ± 0.7
C/C=C(/C(S)=N\C)C(C)C,16.0 ± 0.7